Lowest calculated barriers found (gas phase, electronic energies; products apart; from a machine-learned potential)

reaction, barrier, reaction energy (kcal/mol)
C=C(N=N)C12C3=C[CH-]C1N[S+]32 -> C=C=C1[C@@H]2C=C[C@H]1NS2.N#N | 10 ± 1 | -91 ± 1
C=C(N=N)C12C3=C[CH-]C1N[S+]32 -> C=C(N=N)[C@@]12N[C@@H]1C=CC2=S | 18 ± 2 | -52 ± 1
C=C(N=N)C12C3=C[CH-]C1N[S+]32 -> C=C1N2N[C@@]23C=C[C@@H]2NS[C@@]123 | 26 ± 1 | -25 ± 1
C=C(N=N)C12C3=C[CH-]C1N[S+]32 -> C=C(N=N)[C@@]12C=C[C@H]3[C@@H]1N3S2 | 57 ± 1 | -29 ± 1
N/C=C1/SCCN1N -> N.N=CC1=NCCS1 | 33 ± 2 | -20 ± 1
FC1=NC(OS)CN1 -> NCC1N=C(F)SO1 | 44 ± 1 | 3 ± 1
FC1=NC(OS)CN1 -> Fc1ncc[nH]1.OS | 49 ± 1 | 5 ± 1
FC1=NC(OS)CN1 -> FC1=NCC=N1.O=[SH2] | 51 ± 1 | 33 ± 1
FC1=NC(OS)CN1 -> FC1=NCC=N1.OS | 57 ± 1 | 16 ± 1
FC1=NC(OS)CN1 -> FC1=NCC(OS)=N1.[H][H] | 71 ± 1 | 26 ± 1
FC1=NC(OS)CN1 -> O=C/N=C(/F)NCS | 77 ± 1 | -17 ± 1
FC1=NC(OS)CN1 -> C/C(=N\C(=N)F)OS | 80 ± 1 | -1 ± 1
FC1=NC(OS)CN1 -> F.SOC1CN=C=N1 | 86 ± 1 | 77 ± 1
CC(=O)OCCc1cccs1 -> C=Cc1cccs1.CC(=O)O | 52 ± 1 | 13 ± 1
CC(=O)OCCc1cccs1 -> C=C1SC=CC1C(C)=O.C=O | 73 ± 1 | 51 ± 1
CC(=O)OCCc1cccs1 -> C=C(O)OCCc1cccs1 | 75 ± 1 | 26 ± 1
CC(=O)OCCc1cccs1 -> C=C=O.OCCc1cccs1 | 77 ± 1 | 40 ± 1
CC(=O)OCCc1cccs1 -> CC(=O)OCC=C=C/C=C\S | 97 ± 1 | 49 ± 1
CC(=O)OCCc1cccs1 -> C[C]O.O=CCc1cccs1 | 107 ± 1 | 82 ± 1
CC(=O)OCCc1cccs1 -> COCCc1cccs1.[C-]#[O+] | 110 ± 1 | 29 ± 1